Isomers by computed energy, kcal/mol (gas phase, no zero-point energy; best shapes found; ±0.7 kcal/mol)

NSC1(F)CCN1O  0.0
CCC(F)(N=O)SN  0.7
C=CC(F)(NO)SN  1.0

---

C=C(C)/C(=N\C)N(C)C=O  0.0
C=NC(=C(C)C)N(C)C=O  5.4
C=C1COCN(C)/C1=N/C  18.1
CN=C=C(C)CO/C=N/C  30.8